Computed reactions, easiest found (gas phase, no zero-point energy; products apart; closed-shell steps only; from a machine-learned potential)

Reactions of CNOC(N)OC

| product | barrier (kJ/mol) | reaction energy (kJ/mol) | kind |
|---|---|---|---|
| CNO.COC=N | 211 ± 2 | +50 ± 2 |  |
| CNOC=N.CO | 256 ± 2 | +59 ± 2 | loss of methanol |
| C=N.COC(N)O | 268 ± 2 | -77 ± 2 |  |
| CNOC.NC=O | 300 ± 9 | +1 ± 2 |  |

Reactions of CC(=O)c1cccc(Br)c1

| product | barrier (kJ/mol) | reaction energy (kJ/mol) | kind |
|---|---|---|---|
| C=C(O)c1cccc(Br)c1 | 282 ± 3 | +49 ± 3 | [1,3] hydrogen shift |
| Brc1ccccc1.C=C=O | 365 ± 3 | +127 ± 3 | loss of ketene |